Isomers by computed energy, kcal/mol (gas phase, no zero-point energy; best shapes found; ±0.6 kcal/mol)

isomer,energy
C[C@]1(O)CCC[C@H]1Cl,0.0
C[C@]1(O)CCC[C@@H]1Cl,3.5
CC(=O)CCCCCl,5.7
CCCC(Cl)C(C)=O,6.3
C[C@H]1CC[C@@H](CCl)O1,9.1
C/C(O)=C/CCCCl,13.4
C=C(O)CCCCCl,16.8

isomer,energy
CCC1(C)CC=NC1,0.0
CCC1=CNC(C)C1,3.7
C/C=C1/CNC(C)C1,7.5
CC[C@@]12CN[C@@H](C1)C2,21.0
C=CNCC(=C)CC,22.9

isomer,energy
CC(C)(O)CC1CCSC1,0.0
CCC1CSOC(C)(C)C1,12.3
CCC(C=S)CC(C)(C)O,15.9
CC[C@H]1CC[C@H](C)OSC1,17.1
CCC(C=C(C)C)CSO,26.3
C=C(C)CC(CC)CSO,28.0
CC/C=C/SOC(C)(C)C,30.5

isomer,energy
N#CCCCCCCO,0.0
N=C1CCC1CCCO,21.3
N=C=CCCCCCO,27.8
OCCCC1CC[C]N1,37.7